Calculated reaction energies (electronic energies, gas phase; products apart; closed-shell steps only; from a machine-learned potential, ±0.5 kcal/mol)

reaction, reaction energy (kcal/mol)
CC#C/C(O)=C/C(C)=O -> CC#CC(=O)/C=C(/C)O | -0.2
CC#C/C(O)=C/C(C)=O -> C.CC#CC(=O)C=C=O | 23.6
CC#C/C(O)=C/C(C)=O -> C/C=C1/O/C1=C\C(C)=O | 28.6
CC#C/C(O)=C/C(C)=O -> C=C=C=C(O)CC(C)=O | 21.8
CCCC(C)C[SiH3] -> C=C(C)CCC.[SiH4] | 27.6
CCCC(C)C[SiH3] -> CC(C)CC(C)[SiH3] | 0.3
CCCC(C)C[SiH3] -> C=C.CC(C)C[SiH3] | 24.9
CCCC(C)C[SiH3] -> C/C=C\[SiH3].CCC | 22.2
CCCC(C)C[SiH3] -> CCCC(C)[SiH2]C | -8.3
CCCC(C)C[SiH3] -> CCC([SiH3])C(C)C | 1.7
CC(=O)/C=C(\O)P(C)C -> C/C(O)=C/C(=O)P(C)C | 1.0
CC(=O)/C=C(\O)P(C)C -> C.CP(C)C(=O)C=C=O | 23.4